Lowest calculated barriers found (gas phase, no zero-point energy; relative to separate molecules; products apart, ions in contact; ±0.7 kcal/mol)

# O=C(O)CN=C=S.O=P(O)(O)O
* O=P(O)(O)O.OC(O)=CN=C=S, activation energy 9.8 kcal/mol, ΔE 19.1 kcal/mol

# CO.COC(=O)CN=C=S
* COC(O)(CN=C=S)OC, activation energy 37.4 kcal/mol, ΔE -3.1 kcal/mol
* COC(=O)C/N=C(/S)OC, activation energy 37.8 kcal/mol, ΔE -3.8 kcal/mol
* COCC(=O)OC.N#CS, activation energy 76.7 kcal/mol, ΔE 12.1 kcal/mol

# CN=C=S.CNC
* C/N=C(\[S-])[NH+](C)C, activation energy 8.3 kcal/mol, ΔE -2.8 kcal/mol
* C[NH+](C)C.N#C[S-], activation energy 59.3 kcal/mol, ΔE -11.6 kcal/mol